Computed reactions, easiest found (gas phase, electronic energies; reactants and products apart; closed-shell steps only)

# C[C@@H](NN)[C@@H](S)CO
* C=C(S)C(C)NN.O, barrier 74.2 ± 0.6 kcal/mol; ΔE = 14.0 ± 0.6 kcal/mol
* CCNN.OCC=S, barrier 75.0 ± 0.6 kcal/mol; ΔE = 26.7 ± 0.6 kcal/mol
* CC(=N)C(S)CO.N, barrier 76.7 ± 0.6 kcal/mol; ΔE = -13.6 ± 0.6 kcal/mol
* CC(/C=C/O)NN.S, barrier 78.6 ± 0.6 kcal/mol; ΔE = 22.8 ± 0.6 kcal/mol
* C/C(=C/CO)NN.S, barrier 79.5 ± 0.6 kcal/mol; ΔE = 19.4 ± 0.6 kcal/mol
* CC(C=S)NN.CO, barrier 80.7 ± 0.6 kcal/mol; ΔE = 28.7 ± 0.6 kcal/mol
* C/C=N\N.OCCS, barrier 82.2 ± 0.6 kcal/mol; ΔE = 14.6 ± 0.6 kcal/mol

# CC[C@@]1(S)CCC[C@@]1(C)CN
* CCC1=CCCC1(C)CN.S, barrier 55.3 ± 0.8 kcal/mol; ΔE = 14.1 ± 0.8 kcal/mol
* CCCC(C)(CN)C(=S)CC, barrier 71.8 ± 0.8 kcal/mol; ΔE = 11.1 ± 0.8 kcal/mol
* CC.CC1(CN)CCCC1=S, barrier 78.8 ± 0.8 kcal/mol; ΔE = 12.8 ± 0.8 kcal/mol
* C=C(CN)C(S)(CC)CCC, barrier 92.1 ± 2.1 kcal/mol; ΔE = 18.2 ± 0.8 kcal/mol
* C=C(CN)CCCC(S)CC, barrier 100.2 ± 0.8 kcal/mol; ΔE = 15.0 ± 0.8 kcal/mol

# CC(Cl)=C=C=O.CC1=NCC1=N
* C[C@@H](Cl)C(=C=O)[C@@]1(C)N=CC1=N, barrier 27.9 ± 0.9 kcal/mol; ΔE = -29.8 ± 0.8 kcal/mol
* CC1=NC/C1=N\C(=O)/C=C(/C)Cl, barrier 29.3 ± 0.8 kcal/mol; ΔE = -41.0 ± 0.8 kcal/mol
* CC(Cl)=C=COC1(C)N=CC1=N, barrier 49.3 ± 0.8 kcal/mol; ΔE = -0.9 ± 0.8 kcal/mol

# CC(C)=NCBr
* Br.C=NC(=C)C, barrier 39.1 ± 0.4 kcal/mol; ΔE = 22.4 ± 0.5 kcal/mol
* C=C(C)NCBr, barrier 63.6 ± 0.4 kcal/mol; ΔE = -0.4 ± 0.4 kcal/mol
* C=C(C)/N=C\Br.[H][H], barrier 68.5 ± 0.4 kcal/mol; ΔE = 34.3 ± 0.4 kcal/mol
* C/N=C(/C)CBr, barrier 77.9 ± 0.6 kcal/mol; ΔE = 3.0 ± 0.4 kcal/mol

# COC1=C(C)CC=C1
* COC1=CCC=C1C, barrier 28.8 ± 0.3 kcal/mol; ΔE = -4.8 ± 0.3 kcal/mol
* COC1=CC=CC1C, barrier 30.7 ± 0.3 kcal/mol; ΔE = -1.5 ± 0.3 kcal/mol
* C=C1CCC=C1OC, barrier 74.6 ± 0.4 kcal/mol; ΔE = -1.6 ± 0.3 kcal/mol

# OCN1CC1=S.[SiH3]C1=NC1
* OCN1C=C1SC1([SiH3])CN1, barrier 43.8 ± 0.8 kcal/mol; ΔE = 11.4 ± 0.7 kcal/mol

# C=NC(C)SC.NC1=C(Br)CN1
* CS[C@@H](C)NC[C@@]1(Br)CNC1=N, barrier 20.7 ± 0.8 kcal/mol; ΔE = -35.5 ± 0.8 kcal/mol

# CC1CN(O)NP1
* CC1C[N-][NH+]=[PH]1O, barrier 30.2 ± 0.5 kcal/mol; ΔE = 15.2 ± 0.5 kcal/mol
* CC1CN=[NH+][P-]1.O, barrier 32.8 ± 0.5 kcal/mol; ΔE = -16.0 ± 0.5 kcal/mol
* CC1C=NNP1.O, barrier 37.6 ± 0.5 kcal/mol; ΔE = -27.6 ± 0.5 kcal/mol
* CC(CN=O)PN, barrier 45.0 ± 0.5 kcal/mol; ΔE = -0.4 ± 0.5 kcal/mol
* CC(C[N-]O)[PH]#[NH+], barrier 47.8 ± 2.1 kcal/mol; ΔE = 45.1 ± 2.1 kcal/mol
* CC1C[NH+](O)N[P-]1, barrier 50.1 ± 0.5 kcal/mol; ΔE = 45.3 ± 0.5 kcal/mol
* CC(/C=N/O)PN, barrier 76.8 ± 0.5 kcal/mol; ΔE = -17.5 ± 0.5 kcal/mol

# CCN(NCO)C(C)(N)S
* CCN(NCO)C(C)([NH3+])[S-], barrier 32.4 ± 0.7 kcal/mol; ΔE = 14.4 ± 0.7 kcal/mol
* C=NN(CC)C(C)(N)S.O, barrier 60.4 ± 0.7 kcal/mol; ΔE = 7.3 ± 0.7 kcal/mol

# C[C@@H](O)[C@H]1C[C@@H](O)C1
* C[C@H](CC=O)[C@@H](C)O, barrier 77.3 ± 0.3 kcal/mol; ΔE = -12.1 ± 0.3 kcal/mol
* C[C@@H](O)[C@@H](C)CC=O, barrier 77.3 ± 0.3 kcal/mol; ΔE = -11.6 ± 0.3 kcal/mol
* C.O=C[C@H]1C[C@@H](O)C1, barrier 88.6 ± 0.3 kcal/mol; ΔE = 12.6 ± 0.3 kcal/mol
* CC=O.OC1CCC1, barrier 92.0 ± 0.3 kcal/mol; ΔE = 16.4 ± 0.3 kcal/mol

# CP(O)C1(C=S)ONS1
* CP(=[OH+])=C(C=S)ON[S-], barrier 20.4 ± 2.1 kcal/mol; ΔE = 4.9 ± 2.1 kcal/mol
* CP=O.NSC(=O)C=S, barrier 27.7 ± 2.1 kcal/mol; ΔE = -39.4 ± 0.6 kcal/mol
* CP(O)C12CSS1=NO2, barrier 45.0 ± 0.7 kcal/mol; ΔE = 8.7 ± 0.6 kcal/mol

# NC(N)(Br)N=S.O=CONCO
* NC(N)(Br)NSOCNOC=O, barrier 32.6 ± 2.2 kcal/mol; ΔE = -28.7 ± 2.2 kcal/mol